Computed reactant, transition state and product (gas phase, no zero-point energy; machine-learned potential, ±0.8 kcal/mol)

C[C@]1(C(N)=O)C(=C=N)C[C@H]1N → C/C(C(=C=N)CC=N)=C(\N)O

Reactant (Å):
C 0.3 -1.5 0.8
C 0.0 -0.2 0.2
C -1.0 0.7 1.0
N -1.6 0.1 2.0
O -1.2 1.9 0.7
C -0.3 -0.1 -1.3
C -1.1 -0.9 -2.0
N -1.9 -1.6 -2.6
C 0.7 1.0 -1.6
C 1.3 0.7 -0.2
N 1.7 1.9 0.5
H 0.7 -1.4 1.8
H 1.1 -2.0 0.2
H -0.5 -2.2 0.8
H -2.3 0.6 2.5
H -1.5 -0.9 2.2
H -1.5 -2.5 -3.0
H 0.2 2.0 -1.6
H 1.3 0.9 -2.5
H 2.1 0.0 -0.3
H 2.2 1.6 1.4
H 0.9 2.5 0.7

Transition state (Å), 40.1 kcal/mol above it:
C 0.5 -1.9 0.4
C -0.2 -0.5 0.2
C -0.7 0.1 1.3
N -0.6 -0.5 2.6
O -1.1 1.4 1.3
C -0.3 0.0 -1.2
C -1.3 -0.0 -1.9
N -2.4 0.1 -2.6
C 1.1 0.6 -1.5
C 1.4 1.1 -0.1
N 0.8 2.3 0.3
H 1.0 -2.0 1.3
H 1.2 -2.1 -0.4
H -0.3 -2.7 0.3
H -1.2 0.0 3.3
H -0.7 -1.5 2.6
H -2.6 -0.7 -3.2
H 1.1 1.4 -2.3
H 1.8 -0.2 -1.8
H 2.1 0.7 0.5
H -0.1 2.0 1.0
H 0.3 2.7 -0.5

Product (Å), at 14.2 kcal/mol:
C 0.5 -2.1 0.3
C -0.2 -0.7 0.4
C -0.8 -0.3 1.5
N -0.8 -1.0 2.7
O -1.4 0.9 1.7
C -0.2 0.1 -0.8
C -1.4 0.4 -1.4
N -2.4 0.8 -1.8
C 1.1 0.7 -1.4
C 1.6 1.8 -0.5
N 1.9 3.0 -0.8
H 0.9 -2.4 1.3
H 1.4 -2.0 -0.4
H -0.1 -2.8 -0.2
H -1.5 -0.7 3.3
H -0.8 -2.0 2.6
H -2.9 0.3 -2.6
H 0.9 1.1 -2.4
H 1.8 -0.1 -1.5
H 1.7 1.5 0.6
H -1.3 1.3 0.8
H 1.8 3.1 -1.8

Changing bonds at start, saddle and product (Å; atoms numbered as listed): C2–C10 1.59, 2.27, 3.21; N11–H21 1.01, 1.20, 3.99; O5–H21 3.44, 1.29, 0.96